Loss of ethylene, calculated barrier and reaction energy (gas phase, no zero-point energy; products apart; closed-shell steps only; ±2 kJ/mol)

(barrier, reaction energy; kJ/mol)
C=CC(O)(CCCC)SN>>C=C.CCCCC(=O)SN  359  25
CCOC(C)(O)C1=CCOC1>>C=C.CC(O)(O)C1=CCOC1  304  71
C/C=C/[C@]1(CC)N[C@H]1C>>C=C.CC/C=C1\NC1C  296  155
C=CC(CC)CCl>>C/C=C/CCl.C=C  249  103
CCO/C=C(/C)[SiH2]P>>C=C.CC(C=O)[SiH2]P  204  47
CCN(/C=C/N)CC>>C=C.CC/N=C/CN  235  71